Computed activation energies (electronic energies, gas phase; relative to separate molecules; machine-learned potential, ±0.03 eV)

product, barrier (eV)

**CNC.O=C=NCCC(=O)O**
CN(C)C(O)(O)CCN=C=O	1.52  (addition)
CN(C)C(=O)CCN=C=O.O	1.60

* * *

**CNC.O=C=NCS**
C=S.C[NH2+]C.N#C[O-]	0.95
CN(C)/C(O)=N\CS	1.33  (addition)
CN(C)C(=O)NCS	1.49

* * *

**CNC.O=C=NCC1CO1**
CN(C)/C(O)=N\CC1CO1	1.39  (addition)
CNC/C(O)=N\CC1CO1	3.51  (addition)

* * *

**CN=C=O.CNC**
C/N=C(/O)N(C)C	1.38  (addition)
CN(C)N(C)[C]O	2.86  (addition)
C/N=C(/O)CNC	3.46  (addition)

* * *

**CC(=O)OCN=C=O.CNC**
CC(=O)N(C)C.O=C=NCO	1.10
C=C(O)OCNC(=O)N(C)C	2.02

* * *

**C=C(C)CN=C=O.CBC**
CB(C)CC(C)CN=C=O	0.12  (addition)
C=C(C)C/N=C/OB(C)C	0.37  (addition)